Reactions found by calculation (gas phase, no zero-point energy; reactants and products apart; closed-shell steps only; machine-learned potential)

NCC[N:2]=[CH2:1].NCN[C:3]#C[OH:4]>>NCC[NH:2][CH2:1][C:3](=C=[O:4])NCN
broken O4–H5; formed C1–C3, N2–H5
ΔE -48 ± 1 kcal/mol; Ea = 5 ± 1 kcal/mol

NCC[N:2]=[CH2:1].NC[NH:3]C#[C:4]O>>NCC[NH:2][CH2:1][C:4](O)=C=[N:3]CN
broken N3–H5; formed C1–C4, N2–H5
ΔE -35 ± 1 kcal/mol; Ea = 18 ± 1 kcal/mol

NCC[N:2]=[CH2:1].NCN[C:3]#CO>>NCC[N:2]1[CH2:1][C:3]1([C]O)NCN
formed C1–C3, N2–C3
ΔE 0 ± 1 kcal/mol; Ea = 32 ± 1 kcal/mol

CCC[C:1](C(C)O)([OH:2])[OH:3]>>CCC[C:1](C(C)O)=[O:2].[OH2:3]
broken C1–O3, O2–H4; formed O3–H4
ΔE 9 ± 1 kcal/mol; Ea = 49 ± 1 kcal/mol

CC[CH2:1][C:2](O)(C(C)O)[OH:3]>>CC/[CH:1]=[C:2](\O)C(C)O.[OH2:3]
broken C1–H4, C2–O3; formed O3–H4
ΔE 22 ± 1 kcal/mol; Ea = 75 ± 1 kcal/mol

CCCC(O)(O)[CH:1]([CH3:2])[OH:3]>>CCCC(O)(O)[CH:1]=[CH2:2].[OH2:3]
broken C1–O3, C2–H4; formed O3–H4
ΔE 20 ± 1 kcal/mol; Ea = 76 ± 1 kcal/mol

CC/C(=N/NC)O[C:1](O[NH2:3])=[O:2]>>CC/C(=N/NC)O[C:1]1([OH:2])O[NH:3]1
broken N3–H4; formed C1–N3, O2–H4
ΔE 24 ± 1 kcal/mol; Ea = 67 ± 1 kcal/mol

CCC1C[C:1](=[S:2])[CH2:3]O1>>CC[C@@H]1C[C@H:1]2[S:2][C@H:3]2O1
broken C3–H4; formed C1–H4, S2–C3
ΔE -2 ± 1 kcal/mol; Ea = 46 ± 1 kcal/mol

CCC1OCC(=[S:2])[CH2:1]1>>CCC1OCC([SH:2])=[CH:1]1
broken C1–H3; formed S2–H3
ΔE 4 ± 1 kcal/mol; Ea = 57 ± 1 kcal/mol

CC[CH:1]1C[C:2](=S)CO1>>CC[C:1]1=[O+]C[CH:2]([S-])C1
broken C1–H3; formed C2–H3
ΔE 41 ± 1 kcal/mol; Ea = 63 ± 1 kcal/mol

CCC1[CH2:1]C(=S)C[O:2]1>>CCC1[CH:1]=C([S-])C[OH+:2]1
broken C1–H3; formed O2–H3
ΔE 51 ± 1 kcal/mol; Ea = 64 ± 1 kcal/mol

C[CH2:1][CH:2]1CC(=S)C[O:3]1>>C/[CH:1]=[CH:2]/CC(=S)C[OH:3]
broken C1–H4, C2–O3; formed O3–H4
ΔE 12 ± 1 kcal/mol; Ea = 70 ± 1 kcal/mol

CC[CH:1]1CC(=[S:2])[CH2:3][O:4]1>>CC[C:1](CC([SH:2])=[CH2:3])=[O:4]
broken C1–H5, C3–O4; formed S2–H5
ΔE -2 ± 1 kcal/mol; Ea = 74 ± 2 kcal/mol

CN(C1=NNC[C:2]1=[O:3])[OH:1]>>CN1C2=NNC[C:2]2([OH:3])[O:1]1
broken O1–H4; formed O1–C2, O3–H4
ΔE 37 ± 1 kcal/mol; Ea = 56 ± 1 kcal/mol

CN(O)C1=NN[CH2:1]C1=[O:2]>>CN(O)c1n[nH][cH:1]c1[OH:2]
broken C1–H3; formed O2–H3
ΔE -9 ± 1 kcal/mol; Ea = 73 ± 1 kcal/mol

CN(O)[C:1]1=N[NH:2]CC1=O>>CN(O)[CH:1]1N=[N:2]CC1=O
broken N2–H3; formed C1–H3
ΔE 12 ± 1 kcal/mol; Ea = 97 ± 1 kcal/mol

CN(O)C1=N[NH:1]C[C:2]1=[O:3]>>CN(O)C1=N[N:1]2C[C:2]12[OH:3]
broken N1–H4; formed N1–C2, O3–H4
ΔE 50 ± 1 kcal/mol; Ea = 99 ± 1 kcal/mol

CN(O)C1=N[NH:1]CC1=[O:2]>>CN(O)C1=C([OH:2])C[N:1]=N1
broken N1–H3; formed O2–H3
ΔE 14 ± 1 kcal/mol; Ea = 102 ± 2 kcal/mol

CC[C@](C)(S)[C@@](C)([NH2:1])[SH:2]>>CC[C@](C)(S)[C@@](C)([NH3+:1])[S-:2]
broken S2–H3; formed N1–H3
ΔE 19 ± 1 kcal/mol; Ea = 33 ± 1 kcal/mol